Hydrogen shift, calculated barrier and reaction energy (electronic energies, gas phase; closed-shell steps only; from a machine-learned potential)

(barrier, reaction energy; eV)
C=C1CC(=O)N=NC1=O → C=C1C=C([O-])[NH+]=NC1=O: 2.79 ± 0.03, +0.28 ± 0.10
CC1=[NH+]C(=O)C2=NO[BH2-]N21 → CC1NC(=O)C2=NOBN21: 2.17 ± 0.03, -1.47 ± 0.03
OC1=C=C(Cl)NCC1 → OC1=CC[NH2+]C(Cl)=[C-]1: 2.69 ± 0.03, +1.25 ± 0.02
CB1[C@@H](C)CO[C@@H]1O → C[B-]1=C(C)C[OH+]C1O: 2.45 ± 0.02, +1.88 ± 0.02
ClC1=NNCO1 → ClC1[N-][NH+]=CO1: 2.70 ± 0.02, +0.57 ± 0.02
CC1=[NH+]C(=O)C2=NO[BH2-]N21 → Cc1[nH+]c([O-])c2n1BON2: 2.98 ± 0.03, +0.01 ± 0.03